Loss of methanol, calculated (electronic energies, gas phase; products apart, ions in contact; closed-shell steps only; from a machine-learned potential, ±0.7 kcal/mol)

(reaction energy, barrier; kcal/mol)
- COC(C)([O-])F → C=C([O-])F.CO: 6.0, 25.4
- CO[C@](O)(OCN)[C@H](O)Cl → CO.NCOC(=O)C(O)Cl: 0.7, 43.0
- COC(C)(N)C(C)=C=C(C)N → CC(=N)C(C)=C=C(C)N.CO: 10.0, 52.4
- CON1COC(=O)C1 → CO.O=C1C=NCO1: -22.1, 53.1
- CC[Si]1(C)CCCN1OC → CC[Si]1(C)CCC=N1.CO: -22.4, 55.9
- CCN(OC)C(N)C#N → C/C=N/C(N)C#N.CO: -17.4, 58.3